Easiest reactions found, calculated (electronic energies, gas phase; reactants and products apart; closed-shell steps only)

reaction, reaction energy, barrier (kJ/mol)
C=C(CC)C1(F)CNN1 -> C=C(CC)[C-]1CN=[NH+]1.F | 115 ± 3 | 166 ± 3
C=C(CC)C1(F)CNN1 -> C=C(CC)C(=N)F.C=N | -76 ± 3 | 200 ± 9
C=C(CC)C1(F)CNN1 -> C=NN/C(F)=C(\C)CC | -43 ± 3 | 242 ± 9
C=C(C)/C(=C\C)CC(C)O -> C=C(C)[C@]1(CC)C[C@H](C)O1 | 21 ± 2 | 285 ± 2
C=C(C)/C(=C\C)CC(C)O -> C=C(C)C(=C\C)/C=C/C.O | 44 ± 2 | 295 ± 2
CCOCC(O)PF -> CCOC/C=P\F.O | 29 ± 2 | 239 ± 2
CCOCC(O)PF -> CCOC/C=P/F.O | 29 ± 2 | 255 ± 2
CCOCC(O)PF -> CCOCC(O)=P.F | 119 ± 2 | 285 ± 2
CCOCC(O)PF -> CCO/C=C/PF.O | 13 ± 2 | 311 ± 2
CC(C#CC=O)N=O -> Cc1cc(C=O)on1 | -277 ± 2 | 147 ± 3
CC(C#CC=O)N=O -> CC(=C=C=CO)N=O | 20 ± 2 | 244 ± 2
CC(C#CC=O)N=O -> C/C(C#CC=O)=N\O | -81 ± 2 | 257 ± 2
C[C@]12NC(=O)[C@H]1CCO2 -> CC(=N)OCCC=C=O | 77 ± 3 | 223 ± 3
C[C@]12NC(=O)[C@H]1CCO2 -> CC1=NC(=O)C1CCO | 77 ± 3 | 236 ± 3
C[C@]12NC(=O)[C@H]1CCO2 -> C[C@]12N=C(O)[C@H]1CCO2 | 51 ± 3 | 247 ± 3
CN1OC(=O)O1.N[Si@@H]1[C@H]2C[C@H]21 -> CN1OC2(O1)O[Si@H](N)[C@H]1C[C@H]12 | -255 ± 3 | 70 ± 3
CN1OC(=O)O1.N[Si@@H]1[C@H]2C[C@H]21 -> CN1OC(=O)[C@H]2C[C@H]2[Si@H](N)O1 | -326 ± 3 | 87 ± 3
CN1OC(=O)O1.N[Si@@H]1[C@H]2C[C@H]21 -> CN1OC(O[Si@@]2(N)[C@H]3C[C@H]32)O1 | -98 ± 3 | 121 ± 3